Computed barriers and reaction energies (gas phase, electronic energies; products apart)

C/C(=[CH:1]/C[CH:2]=[O:3])[CH2:4]F → C/C([C@H:1]1C[C@H:2]1[OH:3])=[CH:4]\F (rearrangement): broken C4-H5; formed C1-C2, O3-H5; activation energy 41.3 ± 0.6 kcal/mol; ΔE = 16.5 ± 0.6 kcal/mol

C/C(=C/[CH2:1][CH:2]=O)[CH2:3]F → C/C(C=[CH2:1])=[CH:3]\F.O=[CH2:2] (loss of formaldehyde): broken C1-C2, C3-H4; formed C2-H4; activation energy 66.2 ± 0.6 kcal/mol; ΔE = 25.4 ± 0.6 kcal/mol

C/[C:1](=C/[CH2:2][CH:3]=[O:4])CF → C[C:1]1(CF)C=[CH:2][CH2:3][O:4]1 (rearrangement): broken C2-H5; formed C1-O4, C3-H5; activation energy 69.6 ± 2.1 kcal/mol; ΔE = -2.1 ± 0.6 kcal/mol

C/C(=C/[CH2:1][CH:2]=O)[CH2:3]F → C/C(C=[CH2:1])=[CH:3]/F.O=[CH2:2] (loss of formaldehyde): broken C1-C2, C3-H4; formed C2-H4; activation energy 70.3 ± 0.6 kcal/mol; ΔE = 25.8 ± 0.6 kcal/mol

C/C(=C/C[CH:1]=[O:2])[CH2:3]F → CC1=CC[C@@H:1]([OH:2])[C@@H:3]1F (rearrangement): broken C3-H4; formed C1-C3, O2-H4; activation energy 77.5 ± 0.6 kcal/mol; ΔE = -12.7 ± 0.6 kcal/mol